Loss of methylamine: 7 computed examples (electronic energies, gas phase; products apart; closed-shell steps only; ±0.6 kcal/mol)

barrier, reaction energy in kcal/mol
C=C(C)C(O)(O)CN>>C=C(C)C(=O)O.CN  84.1  2.8
CNOC(CN)C(C)=S>>CC(=S)C(=O)CN.CN  53.0  -27.1
C=C(NC(=O)CN)OC>>C=C(N=C=O)OC.CN  105.0  21.1
CNC(C)(O)N(C)CN>>CC(=O)N(C)CN.CN  40.8  -3.1
C#CC(C(C)=O)C(NC)NC>>C#CC(/C=N\C)C(C)=O.CN  57.7  19.3
COC(N)(N)N(C)C=S>>CN.CN(C=S)C(N)=O  67.4  -9.9
CCNC(O)NC>>CCNC=O.CN  38.9  -1.0